Isomers, calculated energies in kJ/mol (gas phase, electronic energies; best shapes found)

isomer,energy
CO[C@@]1(C)C[Si@]12CC=NC2,0
COC1(C)CCC=NC=[SiH]1,64 ± 3
C=C/N=C\[Si@@H]1C[C@]1(C)OC,103 ± 3

isomer,energy
CC1CC(=N)C=CO1,0
CC1C=C(N)C=CO1,27 ± 2
CC(C)O/C=C\C#N,28 ± 2
C=CCC(=N)/C=C\O,36 ± 2
C/C=C/C(=N)CC=O,51 ± 2
C=CCC(=N)CC=O,61 ± 2
CC1CC(N)=C=CO1,176 ± 2

isomer,energy
CCC(=O)C(N)(O)CO,0
CC[C@@]1(O)O[C@@]1(N)CO,87 ± 3
CC[C@@]1(O)N[C@@]1(O)CO,110 ± 3

isomer,energy
CC1CC(=O)CCC1=O,0
CC1CC(=O)CC=C1O,36 ± 2
C[C@@H]1C[C@@]2(O)C[C@H]2C1=O,85 ± 2
CCCC(=O)CC=C=O,104 ± 2
C=C(C)/C(O)=C\CC=O,145 ± 2
C/C=C(/O)C(C)C=C=O,148 ± 2
C=C/C(O)=C\CC(=C)O,165 ± 2

isomer,energy
CN[C@H]1CC(S)=C[C@H]1C,0
CN[C@@H](C)[C@H](C)C=C=S,74 ± 3
C[NH2+]C(C)/C(C)=C\[C-]=S,272 ± 9

isomer,energy
C=CC1(N)S(=S)CC1(C)N,0
C=C[C@@]1(N)N[C@]1(C)CSS,29 ± 3
C=C=C(N)C(C)(N)CSS,37 ± 3